Computed reactions, easiest found (gas phase, no zero-point energy; products apart; machine-learned potential, ±0.02 eV)

**C=N[C@@H](OO)[C@H](N)O**

| product | barrier (eV) | reaction energy (eV) | kind |
|---|---|---|---|
| C=NC(C=O)OO.N | 1.70 | 0.61 | loss of ammonia |
| C/N=C/OO.NC=O | 2.01 | -0.36 |  |
| C=NC(C=N)OO.O | 2.42 | 0.72 | loss of water |
| N[C@H](O)[C@H]1NCOO1 | 2.48 | -0.55 |  |